Loss of propene, calculated barrier and reaction energy (gas phase, no zero-point energy; products apart; closed-shell steps only; machine-learned potential, ±0.6 kcal/mol)

barrier, reaction energy in kcal/mol
C/C=C/NC(C)C>>C=CC.CCC=N  57.5  +18.3
C=CCC(C)(C=N)CC>>C=CC.CCC(C)=C=N  74.1  +27.8
C=CCC(C)(C=N)CC>>C/C=C(\C)C=N.C=CC  56.1  +17.0
CC(C)C#CCN>>C#CCN.C=CC  109.1  +28.1
C/C=C/NC(C)C>>C/C=C/N.C=CC  76.9  +20.5
CCSCOC(C)C>>C=CC.CCSCO  71.5  +16.6
C/C=C(/F)C(=N)NC(C)C>>C/C=C(/F)C(=N)N.C=CC  57.9  +22.1
CCCC(O)(C#CCO)C=O>>C=CC.O=CC(O)=C=CCO  52.4  +16.5
C=CC/C(O)=C\C/C(C)=N/C>>C/N=C(\C)CC=C=O.C=CC  43.7  +17.6
C=CCC(C)(C=N)CC>>C=C(C=N)CC.C=CC  59.2  +18.9